Calculated reactions (electronic energies, gas phase)

reactant: CC1=NC2=[CH:1][C@H]([C@H]1C)[CH2:2][O:3]2
product: CC1=NC(=[O:3])[C@@H:1]2[C@H]([C@H]1C)[CH2:2]2
bonds: broken C2-O3; formed C1-C2
barrier: 1.19 ± 0.09 eV

reactant: CC1=NC2=C[C@@H:1](CO2)[C@H:2]1C
product: CC(/N=C1/C=[CH:1]CO1)=[CH:2]/C
bonds: broken C1-C2
barrier: 1.22 ± 0.03 eV

reactant: CC1=N[C:1]2=C[C@@H](C[O:2]2)[C@H]1C
product: CC1=[N+]=[C:1]=C[C@@H](C[O-:2])[C@H]1C
bonds: broken C1-O2
barrier: 2.70 ± 0.09 eV